Easiest reactions found, calculated (electronic energies, gas phase; relative to the pair in contact; products in contact; machine-learned potential, ±0.6 kcal/mol)

From CC(Cl)C(N)=O.[Br-]

| product | barrier (kcal/mol) | reaction energy (kcal/mol) | kind |
|---|---|---|---|
| CC(Br)C(N)=O.[Cl-] | 28.5 | 5.1 | substitution at carbon |